Isomers by computed energy, kJ/mol (electronic energies, gas phase; best shapes found; ±2 kJ/mol)

isomer,energy
CCC(=C=CN)C=N,0
CC/C(C#CN)=C/N,6
CCC(=C=C=N)CN,44
CCC(=C=C[NH-])C=[NH2+],139

---

isomer,energy
BC1=CSC(C)(Cl)C1=C,0
B/C(=C/S)C(=C)C(=C)Cl,86
B/C(C=S)=C1\CC1(C)Cl,168

---

isomer,energy
C=C1SC(=O)C1C#N,0
[C-]#[N+]C1C(=C)SC1=O,96
C=C1SC(=O)C12C=N2,145
C#CSC(=O)C1=NC1,279

---

isomer,energy
C=C(C)COCOC(C)=O,0
CC/C=C/OCOC(C)=O,1
C=CCCOCOC(C)=O,13
CC(=O)OCOCC1CC1,34
C[C@]1(O)OCO[C@@H]1C1CC1,47

---

isomer,energy
C=CN/C=N/C,0
C/C=N/C=N/C,5
CC1N=CN1C,55

---

isomer,energy
O=NOCOCC1CCC1,0
O=[N+]([O-])COCC1CCC1,7
[O-]/[N+](O)=C\OCC1CCC1,76